Calculated reaction path (gas phase, no zero-point energy; from a machine-learned potential, ±0.8 kcal/mol)

C/C=C1/COCN=N1 → CC=C1COC1.N#N (loss of nitrogen)

Reactant (Å):
C 0.753 1.512 -2.053
C -0.273 0.652 -1.394
C -0.119 -0.010 -0.240
C -1.159 -0.883 0.375
O -1.148 -0.656 1.777
C 0.115 -0.984 2.273
N 1.268 -0.394 1.579
N 1.135 0.088 0.432
H 1.689 1.494 -1.505
H 0.926 1.177 -3.075
H 0.398 2.542 -2.109
H -1.233 0.554 -1.890
H -0.957 -1.943 0.175
H -2.152 -0.638 0.009
H 0.289 -2.068 2.258
H 0.164 -0.629 3.299

Transition state (Å), 53.5 kcal/mol above it:
C 0.599 1.652 -2.074
C -0.400 0.661 -1.556
C -0.382 0.104 -0.365
C -1.186 -0.810 0.410
O -0.917 -0.459 1.821
C -0.030 -1.219 2.433
N 1.848 -0.608 1.445
N 1.688 0.045 0.544
H 1.386 1.824 -1.348
H 1.047 1.299 -3.004
H 0.111 2.603 -2.293
H -1.212 0.396 -2.238
H -0.917 -1.860 0.274
H -2.262 -0.691 0.288
H 0.024 -2.272 2.182
H 0.298 -0.849 3.389

Product (Å), at -31.6 kcal/mol:
C 0.663 1.042 -1.606
C -0.586 0.258 -1.352
C -0.850 -0.352 -0.207
C -1.970 -1.186 0.360
O -1.262 -1.289 1.619
C -0.153 -0.502 1.123
N 3.374 0.331 2.356
N 3.104 1.094 1.615
H 1.303 1.061 -0.726
H 1.232 0.610 -2.430
H 0.434 2.071 -1.881
H -1.306 0.185 -2.159
H -2.120 -2.164 -0.098
H -2.931 -0.683 0.479
H 0.776 -1.075 1.115
H -0.015 0.412 1.704

Bond lengths, start to saddle to product (Å; atoms in order): C3–N8 1.43, 2.26, 4.59; C6–N7 1.47, 2.21, 3.83; C3–C6 2.71, 3.11, 1.51


[F-].c1ccc(CC2CS2)cc1 → FCC([S-])Cc1ccccc1

Reactant (Å):
C 0.506 2.122 1.707
S 0.671 3.681 0.748
C 0.781 1.924 0.271
C -0.326 1.359 -0.592
C -0.241 -0.146 -0.627
C 0.480 -0.801 -1.626
C 0.587 -2.190 -1.634
C -0.031 -2.934 -0.634
C -0.752 -2.281 0.364
C -0.863 -0.893 0.380
H -0.516 1.866 2.035
H 1.327 1.969 2.396
H 1.786 1.630 -0.011
H -0.244 1.761 -1.605
H -1.277 1.660 -0.149
H 0.957 -0.220 -2.407
H 1.143 -2.686 -2.420
H 0.045 -4.014 -0.639
H -1.236 -2.860 1.140
H -1.424 -0.341 1.150
F -2.085 1.052 2.094

Transition state (Å), 9.6 kcal/mol above it:
C -0.217 2.286 1.853
S 0.711 3.714 0.539
C 0.475 1.900 0.637
C -0.328 1.291 -0.505
C -0.162 -0.202 -0.642
C 0.309 -0.744 -1.839
C 0.479 -2.117 -1.990
C 0.179 -2.970 -0.934
C -0.285 -2.435 0.266
C -0.454 -1.063 0.422
H -1.241 2.598 1.794
H 0.329 2.427 2.763
H 1.415 1.383 0.808
H -0.017 1.767 -1.436
H -1.380 1.542 -0.351
H 0.549 -0.079 -2.660
H 0.850 -2.517 -2.925
H 0.311 -4.039 -1.043
H -0.513 -3.094 1.095
H -0.781 -0.626 1.370
F -0.945 0.636 2.720

Product (Å), at -7.2 kcal/mol:
C -0.256 2.222 1.960
S 1.045 3.472 -0.007
C 0.400 1.899 0.643
C -0.596 1.202 -0.322
C -0.288 -0.249 -0.561
C 0.377 -0.645 -1.724
C 0.701 -1.979 -1.951
C 0.364 -2.949 -1.014
C -0.294 -2.569 0.152
C -0.613 -1.234 0.377
H -1.071 2.929 1.810
H 0.464 2.625 2.665
H 1.230 1.214 0.836
H -0.561 1.740 -1.268
H -1.609 1.298 0.077
H 0.647 0.111 -2.449
H 1.218 -2.260 -2.860
H 0.614 -3.988 -1.187
H -0.555 -3.314 0.893
H -1.104 -0.936 1.294
F -0.828 1.067 2.580

Bond lengths, start to saddle to product (Å; atoms in order): C1–S2 1.84, 2.15, 2.67; C1–F21 2.83, 2.00, 1.43